Lowest calculated barriers found (gas phase, electronic energies; ±0.7 kcal/mol)

product, barrier, reaction energy (kcal/mol)

Start: C=C1OC(F)/C1=C(/O)OC
COC(=O)C1=C(C)OC1F	19.3	-22.9
C=C1OC=C1C(O)(F)OC	50.2	6.5
C=C=C(C=O)C(O)(F)OC	51.6	-9.1